Computed reactions, easiest found (electronic energies, gas phase; relative to separate molecules; products apart, ions in contact; closed-shell steps only)

reaction, barrier, reaction energy (kcal/mol)
C[C@@]1(O)CON[C@@H](F)C1 >> CC1(O)C=CNOC1.F  43.5 ± 0.6  14.5 ± 0.6
C[C@@]1(O)CON[C@@H](F)C1 >> CC1(O)CC=NOC1.F  44.2 ± 0.6  4.8 ± 0.6
C[C@@]1(O)CON[C@@H](F)C1 >> C=C1CONC(F)C1.O  75.8 ± 0.6  17.5 ± 0.6
C[C@@]1(O)CON[C@@H](F)C1 >> CC1=CONC(F)C1.O  79.0 ± 0.6  14.9 ± 0.6
C[C@@]1(O)CON[C@@H](F)C1 >> CC(=O)CONC(C)F  92.9 ± 0.6  6.5 ± 0.6
C[C@@H]([C@H](S)NP)N(C)CF >> C[C@@H]([C@H]([S-])[NH2+]P)N(C)CF  31.1 ± 0.7  19.4 ± 0.7
C[C@@H]([C@H](S)NP)N(C)CF >> CC(/C=N\P)N(C)CF.S  46.8 ± 0.7  17.7 ± 0.7
C[C@@H]([C@H](S)NP)N(C)CF >> CC([C-](S)NP)[NH+](C)CF  63.7 ± 0.7  55.2 ± 0.7
C[C@@H]([C@H](S)NP)N(C)CF >> CCN(C)CF.PNC=S  75.0 ± 0.8  5.2 ± 0.7
CCOC(=N)C1CC1 >> C=C.NC(=O)C1CC1  50.6 ± 0.6  4.3 ± 0.6
CCOC(=N)C1CC1 >> CCO.N#CC1CC1  64.3 ± 0.6  12.6 ± 0.6
CCOC(=N)C1CC1 >> C=CCC(=N)OCC  65.8 ± 2.1  -5.5 ± 0.6
CCOC(=N)C1CC1 >> CCOCCC=C=N  74.1 ± 2.1  18.4 ± 0.6
CCOC(=N)C1CC1 >> CCOC1=NC1CC  94.3 ± 0.6  22.1 ± 0.6
CCOC(=N)C1CC1 >> C1CC1.CCOC#N  103.5 ± 0.6  28.9 ± 0.6
C[C@@H]1CO[C@H]1[C@@H](C)O >> C/C=C/C(C)O.C=O  60.8 ± 0.3  13.6 ± 0.3
C[C@@H]1CO[C@H]1[C@@H](C)O >> C=CC.CC(O)C=O  62.9 ± 0.3  7.0 ± 0.3
C[C@@H]1CO[C@H]1[C@@H](C)O >> C/C=C1/OCC1C.O  78.7 ± 0.3  12.3 ± 0.3
C[C@@H]1CO[C@H]1[C@@H](C)O >> C[C-]1C[OH+][C@H]1[C@@H](C)O  90.4 ± 0.3  79.8 ± 0.4
C[C@@H]1CO[C@H]1[C@@H](C)O >> C[C@@H]1[C@H](C)CO[C@H]1O  92.7 ± 0.3  -22.0 ± 0.3
C/C(N)=N/C/N=C(\C)O >> CC(=O)NC/N=C(/C)N  37.6 ± 0.6  -15.3 ± 0.6
C/C(N)=N/C/N=C(\C)O >> C=C(O)NCNC(C)=N  45.6 ± 0.6  11.3 ± 0.6
C/C(N)=N/C/N=C(\C)O >> C=C(N)NC/N=C(\C)O  68.5 ± 0.7  11.3 ± 0.6
C/C(N)=N/C/N=C(\C)O >> C=C([NH3+])[N-]C/N=C(\C)O  80.1 ± 0.6  55.2 ± 0.6
C/C(N)=N/C/N=C(\C)O >> C.C/C(N)=N/CN=C=O  84.0 ± 0.7  4.0 ± 0.6
C/C(N)=N/C/N=C(\C)O >> C=C=NC/N=C(/C)N.O  85.0 ± 0.6  35.3 ± 0.6
C/C(N)=N/C/N=C(\C)O >> C=C(O)NC/N=C(/C)N  87.3 ± 0.6  12.6 ± 0.6
C/N=C/C1=CC1(C)C >> C=C(C)C=C=CNC  35.0 ± 0.6  -15.8 ± 0.6
C/N=C/C1=CC1(C)C >> C=N/C=C1\CC1(C)C  68.7 ± 0.6  -14.1 ± 0.6
C#CC/C(O)=[O+]/C >> C#CCC(=O)[OH+]C  54.7 ± 0.3  21.0 ± 0.3
C#CC/C(O)=[O+]/C >> C#CC.C[O+]=C=O  84.4 ± 0.3  37.6 ± 0.3
C#CC/C(O)=[O+]/C >> C#C/C=C(\[OH2+])OC  87.8 ± 0.3  41.9 ± 0.3
CC(=C=O)PO.N#CC1=CS1 >> C[C@@]1(PO)C(=O)[C@H]1C(=S)C#N  12.5 ± 0.8  -33.9 ± 0.8
CC(=C=O)PO.N#CC1=CS1 >> C/C(PO)=C1\O[S+]2[C-](C#N)C12  17.8 ± 0.8  0.2 ± 0.8
CC(=C=O)PO.N#CC1=CS1 >> C[C@@]1(PO)C(=O)N=C=C2S[C@H]21  18.0 ± 0.8  -8.0 ± 0.8